Ring closure (ring of 4), calculated (gas phase, no zero-point energy; closed-shell steps only; machine-learned potential)

(reaction energy; kcal/mol)
C=C/C=C(\C=O)CF>>O=CC1(CF)C=CC1  10.8 ± 0.6
C=C/C=C(\C=O)SC>>CSC1(C=O)C=CC1  11.1 ± 0.6
C=NC1=C(C)C(C)N1>>C[C@H]1NC2=NC[C@]21C  27.5 ± 0.6
C=C/C=C(\O)C=O>>O=CC1(O)C=CC1  22.9 ± 0.3
C=C/C=C\C(=O)OC(F)(F)F>>O=C(OC(F)(F)F)C1C=CC1  12.6 ± 0.8
C=C(/C=C/S)CC(Cl)PC>>CP[C@H](Cl)CC1=C[C@H](S)C1  9.8 ± 0.7
C=C([SiH3])C(C)=N>>CC1=C([SiH3])CN1  16.9 ± 0.4
C=C/C=C(/C(=O)CC#N)[N+](=O)[O-]>>C=CC1O[N+]([O-])=C1C(=O)CC#N  15.4 ± 0.9
C=C(F)/C(N)=N\S>>NC1=C(F)CN1S  26.6 ± 0.5
C=C/C=C(/[SiH3])C=O>>O=CC1([SiH3])C=CC1  13.9 ± 0.5